Calculated start, saddle point and product (electronic energies, gas phase; machine-learned potential, ±0.016 eV)

C=CCOC(=O)CCC → C/C=C\OC(=O)CCC

Reactant (Å):
C 2.018 1.249 1.246
C 1.495 0.831 2.394
C 0.388 -0.163 2.531
O -0.043 -0.679 1.270
C -1.080 -0.034 0.689
O -1.654 0.897 1.190
C -1.380 -0.617 -0.662
C -0.367 -0.145 -1.706
C -0.703 -0.680 -3.090
H 1.662 0.878 0.296
H 2.816 1.976 1.234
H 1.870 1.220 3.335
H 0.725 -1.030 3.098
H -0.461 0.287 3.044
H -1.356 -1.705 -0.597
H -2.382 -0.299 -0.941
H -0.355 0.947 -1.723
H 0.630 -0.474 -1.411
H 0.031 -0.358 -3.826
H -1.682 -0.327 -3.415
H -0.724 -1.770 -3.090

Transition state (Å), 2.68 eV above it:
C 1.532 1.708 1.503
C 1.324 0.821 2.520
C 0.557 -0.363 2.594
O 0.045 -0.919 1.390
C -0.734 -0.214 0.665
O -1.132 0.961 1.047
C -1.189 -0.741 -0.640
C -0.238 -0.333 -1.772
C -0.700 -0.888 -3.110
H 1.160 1.562 0.500
H 2.172 2.561 1.666
H 1.784 1.051 3.475
H 0.843 -1.167 3.248
H -0.678 1.180 1.893
H -1.236 -1.828 -0.569
H -2.189 -0.353 -0.835
H -0.180 0.755 -1.813
H 0.764 -0.697 -1.538
H -0.016 -0.603 -3.906
H -1.691 -0.513 -3.368
H -0.750 -1.976 -3.082

Product (Å), at -0.02 eV:
C 1.524 1.693 1.430
C 1.339 0.711 2.538
C 0.680 -0.436 2.445
O 0.119 -0.903 1.258
C -0.938 -0.218 0.739
O -1.434 0.743 1.258
C -1.340 -0.808 -0.582
C -0.397 -0.337 -1.691
C -0.835 -0.852 -3.053
H 1.366 1.227 0.459
H 2.528 2.114 1.450
H 1.751 0.946 3.511
H 0.557 -1.128 3.263
H 0.810 2.512 1.525
H -1.317 -1.896 -0.517
H -2.357 -0.483 -0.792
H -0.376 0.754 -1.697
H 0.615 -0.677 -1.468
H -0.153 -0.522 -3.835
H -1.832 -0.490 -3.301
H -0.861 -1.942 -3.069

Changing bonds at start, saddle and product (Å; atoms numbered as listed): C3–H14 1.09, 2.10, 3.09; C1–H14 3.21, 2.31, 1.09


CCC1=C=CC(C)N(N)C1 → C=C(/C=C/C(C)N=N)CC

Reactant (Å):
C -2.373 0.522 1.820
C -1.152 -0.371 1.976
C -0.636 -0.902 0.675
C -1.170 -0.750 -0.536
C -0.580 -0.626 -1.716
C 0.897 -0.194 -1.668
C 1.202 1.132 -2.333
N 1.475 -0.322 -0.325
N 1.572 0.940 0.334
C 0.810 -1.355 0.500
H -2.143 1.384 1.194
H -3.185 -0.021 1.340
H -2.721 0.882 2.786
H -0.345 0.170 2.480
H -1.384 -1.212 2.637
H -0.945 -1.054 -2.640
H 1.371 -0.994 -2.252
H 0.894 1.075 -3.376
H 2.266 1.356 -2.289
H 0.662 1.944 -1.855
H 2.293 0.851 1.037
H 0.702 1.183 0.801
H 1.352 -1.427 1.445
H 0.881 -2.304 -0.026

Transition state (Å), 1.28 eV above it:
C -2.538 0.124 1.992
C -1.082 -0.320 2.016
C -0.635 -0.955 0.722
C -1.080 -0.517 -0.521
C -0.436 -0.217 -1.619
C 1.139 -0.048 -1.653
C 1.459 1.209 -2.464
N 1.805 -0.094 -0.390
N 1.568 1.055 0.288
C 0.385 -1.874 0.680
H -2.704 0.854 1.201
H -3.197 -0.722 1.802
H -2.822 0.576 2.941
H -0.447 0.548 2.220
H -0.913 -1.025 2.831
H -0.881 -0.159 -2.606
H 1.491 -0.924 -2.203
H 1.054 1.096 -3.469
H 2.535 1.352 -2.532
H 1.018 2.098 -2.020
H 1.871 0.985 1.245
H 0.631 1.439 0.195
H 0.887 -2.190 1.586
H 0.637 -2.385 -0.234

Product (Å), at -1.27 eV:
C -2.931 0.693 0.808
C -2.031 -0.021 1.813
C -0.953 -0.851 1.167
C -0.039 -0.137 0.258
C 0.675 -0.710 -0.720
C 1.628 0.018 -1.630
C 1.504 1.530 -1.632
N 2.980 -0.511 -1.297
N 3.802 0.376 -1.033
C -0.831 -2.158 1.438
H -2.370 1.413 0.213
H -3.391 -0.019 0.123
H -3.725 1.233 1.325
H -1.561 0.722 2.462
H -2.631 -0.666 2.456
H 0.591 -1.780 -0.887
H 1.458 -0.361 -2.645
H 0.494 1.794 -1.936
H 2.216 1.962 -2.327
H 1.710 1.950 -0.651
H 4.691 -0.102 -0.821
H 0.025 0.939 0.401
H -1.532 -2.650 2.100
H -0.032 -2.756 1.025

Changing bonds at start, saddle and product (Å; atoms numbered as listed): N8–C10 1.48, 2.51, 4.97; N9–H22 1.02, 1.02, 4.08; C4–H22 3.00, 2.70, 1.09


C=CC(C=C)OC(C)=O → C=C/C=C/COC(C)=O ([3,3] sigmatropic shift)

Reactant (Å):
C -0.916 0.912 -2.641
C -0.670 -0.093 -1.806
C 0.175 0.012 -0.572
O -0.538 -0.725 0.454
C 0.227 -1.301 1.405
O 1.430 -1.274 1.407
C -0.633 -1.975 2.431
C 0.404 1.411 -0.100
C 1.617 1.926 0.082
H -0.525 1.905 -2.463
H -1.512 0.761 -3.528
H -1.068 -1.081 -2.003
H 1.134 -0.486 -0.724
H -1.216 -2.762 1.957
H -0.006 -2.392 3.211
H -1.330 -1.255 2.851
H -0.485 2.000 0.094
H 1.748 2.944 0.419
H 2.506 1.337 -0.094

Transition state (Å), 1.81 eV above it:
C -1.501 0.910 -2.463
C -0.772 -0.105 -1.996
C 0.436 0.090 -1.193
O 0.007 -1.322 0.178
C 0.328 -1.010 1.364
O 1.364 -0.361 1.690
C -0.611 -1.416 2.473
C 0.671 1.206 -0.396
C 1.797 1.118 0.394
H -1.238 1.937 -2.252
H -2.367 0.732 -3.085
H -1.027 -1.129 -2.233
H 1.296 -0.505 -1.469
H -1.278 -2.205 2.138
H -0.039 -1.740 3.339
H -1.202 -0.548 2.764
H -0.151 1.846 -0.110
H 1.990 1.829 1.183
H 2.641 0.539 0.056

Product (Å), at -0.08 eV:
C -1.376 1.603 -2.957
C -0.859 0.405 -2.669
C 0.149 0.156 -1.634
O 0.698 -1.991 0.932
C 0.466 -1.215 1.824
O 0.745 0.102 1.765
C -0.130 -1.576 3.152
C 0.244 0.832 -0.485
C 1.312 0.561 0.519
H -1.040 2.497 -2.446
H -2.131 1.716 -3.719
H -1.181 -0.458 -3.240
H 0.840 -0.660 -1.808
H -0.688 -2.500 3.057
H 0.680 -1.726 3.864
H -0.763 -0.775 3.522
H -0.481 1.599 -0.237
H 1.839 1.472 0.793
H 2.019 -0.177 0.148

Bond lengths, start to saddle to product (Å; atoms in order): C3–O4 1.45, 2.01, 3.39; O6–C9 3.47, 2.01, 1.44